Computed reactions and their energies (gas phase, no zero-point energy; ±0.4 kcal/mol)

**C1O[C@H]1[C@@H]1C[SiH2]1**

| product | reaction energy (kcal/mol) | kind |
|---|---|---|
| C1=CC[SiH2]OC1 | -68.2 |  |
| OC/C=C1/C[SiH2]1 | -3.8 |  |
| CC(=O)C1C[SiH2]1 | -33.7 |  |